Computed activation energies (electronic energies, gas phase; closed-shell steps only; machine-learned potential)

reactant: COC(=O)/C=C\OC(C)=O
product: CO/C(=C/C=O)OC(C)=O
barrier: 105 ± 2 kJ/mol

---

reactant: CC#CCOC(=O)/C=C/CCO
product: C=C=C(C)OC(=O)/C=C/CCO
barrier: 193 ± 2 kJ/mol

reactant: CC#CCOC(=O)/C=C/CCO
product: C=C/C=C/C(=O)OCC#CC.O
barrier: 270 ± 2 kJ/mol

reactant: CC#CCOC(=O)/C=C/CCO
product: C=O.CC#CCOC(=O)/C=C/C
barrier: 392 ± 2 kJ/mol

reactant: CC#CCOC(=O)/C=C/CCO
product: C=C=C1COC(/C=C/CCO)O1
barrier: 442 ± 2 kJ/mol

---

reactant: O=C(O)C/C=C\C(=O)OCc1ccncc1
product: O=C1CCC(C(=O)OCc2ccncc2)O1
barrier: 350 ± 5 kJ/mol

---

reactant: CCCOC(=O)/C=C\[SiH3]
product: CCCO/C(O)=C/C=[SiH2]
barrier: 215 ± 3 kJ/mol

reactant: CCCOC(=O)/C=C\[SiH3]
product: CCCOC1C=C[SiH2]O1
barrier: 248 ± 3 kJ/mol

reactant: CCCOC(=O)/C=C\[SiH3]
product: CCCO[SiH2]/C=C\C=O
barrier: 258 ± 3 kJ/mol

reactant: CCCOC(=O)/C=C\[SiH3]
product: CCCOC1=CC([SiH3])O1
barrier: 276 ± 3 kJ/mol

reactant: CCCOC(=O)/C=C\[SiH3]
product: C=CC.O=C(O)/C=C\[SiH3]
barrier: 287 ± 3 kJ/mol

reactant: CCCOC(=O)/C=C\[SiH3]
product: CCC=O.O=C=CC[SiH3]
barrier: 289 ± 3 kJ/mol

reactant: CCCOC(=O)/C=C\[SiH3]
product: CCCOC(O)=C=C[SiH3]
barrier: 327 ± 3 kJ/mol